Computed reactant, transition state and product (gas phase, electronic energies; ±0.5 kcal/mol)

CC(S)OC#C[SiH3] → CC=S.O=C=C[SiH3]

Reactant (Å):
C -0.057 -2.127 2.113
C -0.339 -1.264 0.910
S -0.294 -2.269 -0.585
O 0.685 -0.231 0.909
C 0.510 0.683 0.007
C 0.346 1.540 -0.837
Si 0.157 2.845 -2.075
H 0.897 -2.638 1.993
H -0.014 -1.505 3.003
H -0.846 -2.867 2.228
H -1.301 -0.759 0.980
H -0.764 -1.317 -1.402
H 0.195 4.166 -1.423
H 1.241 2.767 -3.070
H -1.137 2.682 -2.760

Transition state (Å), 23.1 kcal/mol above it:
C 0.057 -2.144 2.075
C -0.584 -1.303 1.027
S -0.395 -1.675 -0.612
O 0.400 0.362 1.364
C 0.367 0.981 0.312
C 0.189 1.269 -0.894
Si 0.132 2.349 -2.351
H 1.043 -2.470 1.757
H 0.130 -1.589 3.008
H -0.566 -3.024 2.246
H -1.492 -0.784 1.313
H -0.326 -0.199 -0.992
H 0.236 3.755 -1.924
H 1.232 2.039 -3.281
H -1.146 2.141 -3.056

Product (Å), at -16.9 kcal/mol:
C -0.016 -2.475 2.062
C -0.659 -2.091 0.775
S -0.177 -2.553 -0.696
O 0.571 0.907 1.201
C 0.302 1.008 0.076
C -0.002 1.156 -1.190
Si 0.141 2.810 -1.987
H 0.801 -3.171 1.901
H 0.358 -1.575 2.552
H -0.755 -2.917 2.731
H -1.521 -1.430 0.865
H -0.311 0.256 -1.708
H 0.551 3.775 -0.951
H 1.145 2.787 -3.066
H -1.151 3.222 -2.567

Changing bonds at start, saddle and product (Å; atoms numbered as listed): C2–O4 1.45, 1.96, 3.27; S3–H12 1.34, 1.53, 2.99; C6–H12 3.12, 1.56, 1.08